Loss of isocyanic acid, calculated (gas phase, no zero-point energy; closed-shell steps only)

(barrier; eV)
C=NC(N)SC(=N)O | C=NC(N)S.N=C=O | 2.04 ± 0.02
N[C@@H](F)[C@H]1NO1 | N=C=O.NCF | 1.82 ± 0.09
C[C@@H]1C[C@@H](C)[C@H](N=C=O)C1 | C[C@H]1C=C[C@H](C)C1.N=C=O | 2.84 ± 0.03
N#COC(=O)CS | N=C=O.O=C=CS | 1.53 ± 0.02